Computed reactions, easiest found (gas phase, electronic energies; machine-learned potential, ±0.6 kcal/mol)

Reactant: C[SiH2]CC(=S)C1=C(C)C1
Product: C=C1C/C1=C(/S)C[SiH2]C
Reaction energy: 4 kcal/mol
Barrier: 33 kcal/mol

Reactant: C[SiH2]CC(=S)C1=C(C)C1
Product: C[C@H]1C[C@@]12C(=S)C[Si@H]2C
Reaction energy: -26 kcal/mol
Barrier: 43 kcal/mol

Reactant: C[SiH2]CC(=S)C1=C(C)C1
Product: C[C@H]1C/C1=C1/C[Si@@H](C)S1
Reaction energy: -33 kcal/mol
Barrier: 49 kcal/mol

Reactant: C[SiH2]CC(=S)C1=C(C)C1
Product: C[SiH2]C/C(S)=C1C=C/1C
Reaction energy: 12 kcal/mol
Barrier: 51 kcal/mol

Reactant: C[SiH2]CC(=S)C1=C(C)C1
Product: C=C1C/C1=C(\S)C[SiH2]C
Reaction energy: 4 kcal/mol
Barrier: 53 kcal/mol

Reactant: C[SiH2]CC(=S)C1=C(C)C1
Product: C[SiH2]/C=C(\S)C1=C(C)C1
Reaction energy: 5 kcal/mol
Barrier: 55 kcal/mol